Computed reactions and barriers (gas phase, electronic energies; from a machine-learned potential)

reactant: CC([C:1](C)=[O:2])[C:3](=C=[NH:4])ON
product: C[C@H]1[C@@:1](C)([OH:2])[C@:3]1(C#[N:4])ON
bonds: broken N4–H5; formed C1–C3, O2–H5
barrier: 1.11 ± 0.03 eV
reaction energy: -0.44 ± 0.03 eV

reactant: CC(C(=[C:3]=N)[O:4][NH2:5])[C:1](C)=[O:2]
product: C[C@@H]1C(=[O:4])[C:3](=N)[O:2][C@@:1]1(C)[NH2:5]
bonds: broken O4–N5; formed C1–N5, O2–C3
barrier: 1.60 ± 0.09 eV
reaction energy: -3.31 ± 0.03 eV

reactant: CC(=O)C(C)[C:1](ON)=[C:2]=[NH:3]
product: CC(=O)[C@H](C)[C@@:1]1(ON)[CH:2]=[N:3]1
bonds: broken N3–H4; formed C1–N3, C2–H4
barrier: 2.82 ± 0.03 eV
reaction energy: 0.29 ± 0.03 eV

reactant: CC(C([CH3:1])=[O:2])[C:3](ON)=[C:4]=N
product: C[C@H]1C(=[CH2:1])[O:2][C:4](=N)[C@H:3]1ON
bonds: broken C1–H5; formed O2–C4, C3–H5
barrier: 3.02 ± 0.03 eV
reaction energy: -0.90 ± 0.03 eV